Lowest calculated barriers found (gas phase, electronic energies; reactants and products apart; closed-shell steps only)

Reactant: C[Si]1(N=O)COCN1
Product: C[Si]12NCOCN1O2
Barrier: 33 ± 2 kcal/mol
Reaction energy: -37 ± 2 kcal/mol

Reactant: C[Si]1(N=O)COCN1
Product: C[Si]1(N[O-])COC=[NH+]1
Barrier: 38 ± 2 kcal/mol
Reaction energy: 17 ± 2 kcal/mol

Reactant: C[Si]1(N=O)COCN1
Product: C=N[Si](C)(CO)N=O
Barrier: 65 ± 2 kcal/mol
Reaction energy: 11 ± 2 kcal/mol

Reactant: C[Si]1(N=O)COCN1
Product: C=[Si](N=O)NCOC
Barrier: 91 ± 2 kcal/mol
Reaction energy: 43 ± 2 kcal/mol

Reactant: CC1CC(O)=C(F)C1(C)C
Product: C.CC1=C(F)C(O)=CC1C
Barrier: 78 ± 1 kcal/mol
Reaction energy: 17 ± 1 kcal/mol

Reactant: CC1CC(O)=C(F)C1(C)C
Product: C[C@@H]1[C@H]2[C@@H](O)[C@@]2(F)C1(C)C
Barrier: 86 ± 2 kcal/mol
Reaction energy: 34 ± 1 kcal/mol

Reactant: CC1CC(O)=C(F)C1(C)C
Product: CC(C)C(C)(C)C(F)=C=O
Barrier: 91 ± 1 kcal/mol
Reaction energy: 25 ± 1 kcal/mol

Reactant: BC1OCC(=O)NC1=C
Product: BC1OCC(O)=NC1=C
Barrier: 45 ± 1 kcal/mol
Reaction energy: 10 ± 1 kcal/mol

Reactant: BC1OCC(=O)NC1=C
Product: BC1OCC(=O)N=C1C
Barrier: 68 ± 1 kcal/mol
Reaction energy: 6 ± 1 kcal/mol

Reactant: BC1OCC(=O)NC1=C
Product: BC1OC=C(C)NC1=O
Barrier: 70 ± 1 kcal/mol
Reaction energy: -4 ± 1 kcal/mol

Reactant: BC1OCC(=O)NC1=C
Product: BC1OC=C(O)NC1=C
Barrier: 72 ± 1 kcal/mol
Reaction energy: 25 ± 1 kcal/mol

Reactant: C=C(C)NO.N#CCC(N)O
Product: C/C(CC(=N)CC(N)O)=N/O
Barrier: 30 ± 1 kcal/mol
Reaction energy: -23 ± 1 kcal/mol

Reactant: C=C(C)NO.N#CCC(N)O
Product: C=C(CC(=N)CC(N)O)NO
Barrier: 37 ± 1 kcal/mol
Reaction energy: -8 ± 1 kcal/mol

Reactant: C/C=C1/CC(C)(CO)OCO1
Product: CC[C@@]12C[C@@](C)(CO1)OCO2
Barrier: 51 ± 1 kcal/mol
Reaction energy: -14 ± 1 kcal/mol

Reactant: C/C=C1/CC(C)(CO)OCO1
Product: C/C=C(/C/C(C)=C/O)OCO
Barrier: 70 ± 1 kcal/mol
Reaction energy: 13 ± 1 kcal/mol

Reactant: C/C=C1/CC(C)(CO)OCO1
Product: C[C@@H]1CO[C@](C)(CO)CC1=O
Barrier: 72 ± 2 kcal/mol
Reaction energy: -16 ± 1 kcal/mol

Reactant: C/C=C1/CC(C)(CO)OCO1
Product: C/C=C(/C=C(\C)CO)OCO
Barrier: 80 ± 1 kcal/mol
Reaction energy: 16 ± 1 kcal/mol

Reactant: C/C=C1/CC(C)(CO)OCO1
Product: C/C=C/CC(C)(CO)OC=O
Barrier: 95 ± 1 kcal/mol
Reaction energy: -10 ± 1 kcal/mol

Reactant: C/C=C1/CC(C)(CO)OCO1
Product: C/C=C1/CC(C)OCO1.C=O
Barrier: 106 ± 1 kcal/mol
Reaction energy: 21 ± 1 kcal/mol

Reactant: C[C@@H]1CC[C@@H]1C(C)(C)C
Product: C=CC.C=CC(C)(C)C
Barrier: 64 ± 2 kcal/mol
Reaction energy: 19 ± 1 kcal/mol

Reactant: C[C@@H]1CC[C@@H]1C(C)(C)C
Product: C=CC(CC)C(C)(C)C
Barrier: 100 ± 1 kcal/mol
Reaction energy: -2 ± 1 kcal/mol

Reactant: N=C=C(N)O.S=C=NP1C=N1
Product: N=C(C(=[NH2+])O)/C([S-])=N\P1C=N1
Barrier: 7 ± 1 kcal/mol
Reaction energy: -19 ± 1 kcal/mol

Reactant: N=C=C(N)O.S=C=NP1C=N1
Product: N=C(C(N)=O)/C(S)=N\P1C=N1
Barrier: 11 ± 1 kcal/mol
Reaction energy: -42 ± 1 kcal/mol

Reactant: N=C=C(N)O.S=C=NP1C=N1
Product: N=C(C(N)=O)N1CP1N=C=S
Barrier: 15 ± 1 kcal/mol
Reaction energy: -76 ± 1 kcal/mol

Reactant: C[C@@]1(F)CO[C@@H]1P
Product: CC(F)(C=P)CO
Barrier: 48 ± 1 kcal/mol
Reaction energy: -11 ± 1 kcal/mol

Reactant: C[C@@]1(F)CO[C@@H]1P
Product: C/C(F)=C/P.C=O
Barrier: 61 ± 2 kcal/mol
Reaction energy: 9 ± 1 kcal/mol

Reactant: C[C@@]1(F)CO[C@@H]1P
Product: C=C1COC1P.F
Barrier: 65 ± 1 kcal/mol
Reaction energy: 19 ± 1 kcal/mol

Reactant: C[C@@]1(F)CO[C@@H]1P
Product: C=C(C)F.O=CP
Barrier: 66 ± 2 kcal/mol
Reaction energy: 7 ± 1 kcal/mol

Reactant: C[C@@]1(F)CO[C@@H]1P
Product: CC1=COC1.FP
Barrier: 68 ± 1 kcal/mol
Reaction energy: 14 ± 1 kcal/mol

Reactant: C[C@@]1(F)CO[C@@H]1P
Product: CC1=COC1P.F
Barrier: 69 ± 1 kcal/mol
Reaction energy: 18 ± 1 kcal/mol

Reactant: C[C@@]1(F)CO[C@@H]1P
Product: C=C(C=[PH2]F)CO
Barrier: 90 ± 1 kcal/mol
Reaction energy: -7 ± 1 kcal/mol